Substitution at carbon, calculated barrier and reaction energy (gas phase, electronic energies; relative to separate molecules; products in contact; closed-shell steps only)

barrier, reaction energy in kcal/mol
C=COC.ClCCc1cccs1 → C=C[O-].CC1C=CC(CCCl)=[S+]1: 68.2 ± 2.2, 40.6 ± 2.2
CCCl.NN → CC[NH2+]N.[Cl-]: 50.8 ± 0.4, -12.2 ± 0.3
C=CN(C)C.CC(=O)C(C)Cl → CC(=O)C(C)CC=[N+](C)C.[Cl-]: 48.6 ± 0.8, -11.5 ± 0.8
CC(C)CCCl.NN → CC(C)CC[NH2+]N.[Cl-]: 52.1 ± 0.6, -11.5 ± 0.6
C=[N+](C)[O-].C[Si](C)(C)CCCl → C=[N+](C)OCC[Si](C)(C)C.[Cl-]: 31.3 ± 0.8, 8.9 ± 0.8
CCCl.COO → CC[O+](C)O.[Cl-]: 50.8 ± 0.4, 20.6 ± 0.4
NCCCCl.NO → NCCC[NH2+]O.[Cl-]: 51.2 ± 0.5, -10.6 ± 0.5
C=CC(=C)OC.CCCl → C=C/C(CCC)=[O+]/C.[Cl-]: 65.1 ± 0.7, 17.3 ± 0.6
CC(Cl)B(O)O.CN=[N+]=[N-] → CN=[N+]=NC(C)B(O)O.[Cl-]: 51.6 ± 0.7, 29.7 ± 0.7
ClCCCl.NN → N[NH2+]CCCl.[Cl-]: 57.8 ± 0.5, -13.5 ± 0.4